Calculated reactions, lowest barriers found (electronic energies, gas phase; machine-learned potential)

Reactant: C[C@@H]1OC[C@]1(NS)OF
Product: C[C@@H]1OC[C@@](F)(NS)O1
Reaction energy: -100 ± 1 kcal/mol
Barrier: 17 ± 1 kcal/mol

Reactant: C[C@@H]1OC[C@]1(NS)OF
Product: CC(F)OCC(=O)NS
Reaction energy: -108 ± 1 kcal/mol
Barrier: 30 ± 2 kcal/mol